Substituent effects on [R]C=CN(C)C with formonitrile oxide (addition), computed (gas phase, electronic energies; relative to separate molecules; lowest routes found; from a machine-learned potential, ±0.8 kcal/mol)

R = difluoromethyl: C#[N+][O-].CN(C)/C=C/C(F)F → C[N+](C)(/C=N\[O-])/C=C/C(F)F

| R | barrier (kcal/mol) | reaction energy (kcal/mol) |
|---|---|---|
| methyl | 14.9 | 8.3 |
| chloro | 17.8 | 12.3 |
| 4-pyridyl | 18.7 | 11.9 |
| difluoromethyl | 20.1 | 13.2 |
| carbamoyl | 20.3 | 14.3 |
| dihydroxyboryl | 20.9 | 14.8 |
| trifluoromethyl | 21.2 | 14.7 |
| formyl | 23.8 | 15.2 |